Calculated reactions and barriers (electronic energies, gas phase; relative to separate molecules; products apart, ions in contact; closed-shell steps only)

C[N+](C)=[C:1]=C[CH2:2][O:3][CH3:4]>>C[N+](C)=[CH:1]C=[CH2:2].[O:3]=[CH2:4]
broken C2-O3, C4-H5; formed C1-H5
barrier 27.8 ± 0.6 kcal/mol; reaction energy -18.4 ± 0.6 kcal/mol

C[N+](C)=C=[CH:1][CH2:2][O:3]C>>C[N+](C)=C=[C:1]=[CH2:2].C[OH:3]
broken C1-H4, C2-O3; formed H4-O3
barrier 46.3 ± 0.6 kcal/mol; reaction energy 22.5 ± 0.6 kcal/mol

C[N+](=[C:1]=CC[O:3]C)[CH3:2]>>CN1/[C:1](=C/C[OH+:3]C)[CH2:2]1
broken C2-H4; formed C1-C2, H4-O3
barrier 55.8 ± 0.6 kcal/mol; reaction energy 32.0 ± 0.6 kcal/mol

C[N+:1](=C=CC[O:3]C)[CH3:2]>>C[N:1]=C=CC[O+:3](C)[CH3:2]
broken N1-C2; formed C2-O3
barrier 81.4 ± 0.6 kcal/mol; reaction energy 17.6 ± 0.6 kcal/mol


CN[C:3](CCl)=[CH2:2].CO[NH:1]N>>CN[C:3](CCl)([N:1](N)OC)[CH3:2]
broken N1-H4; formed N1-C3, H4-C2
barrier 46.0 ± 0.8 kcal/mol; reaction energy -17.2 ± 0.7 kcal/mol

CN[C:3](CCl)=[CH2:2].CO[NH:1]N>>CN[CH:3](CCl)[CH2:2][N:1](N)OC
broken N1-H4; formed N1-C2, H4-C3
barrier 81.5 ± 0.7 kcal/mol; reaction energy -11.1 ± 0.7 kcal/mol


C[C:1]12C=[C:2]1C2.C[Si:4](O)(N=S)[CH3:3]>>C[C:1]1=C[C@@:2]([CH3:3])([Si@@:4](C)(O)N=S)C1
broken C1-C2, C3-Si4; formed C2-C3, C2-Si4
barrier 6.1 ± 2.1 kcal/mol; reaction energy -68.3 ± 2.1 kcal/mol


O=[C:1]([SiH3:2])[C:3]1=C[C:4]1=O>>O=[C:1]=[C:3](C=[C:4]=O)[SiH3:2]
broken C1-Si2, C3-C4; formed Si2-C3
barrier 12.7 ± 0.5 kcal/mol; reaction energy -36.6 ± 0.5 kcal/mol

O=C1C=[C:3]1[C:1](=O)[SiH3:2]>>O=C1C=[C:3]1[SiH3:2].[O+]#[C-:1]
broken C1-Si2, C1-C3; formed Si2-C3
barrier 39.2 ± 0.5 kcal/mol; reaction energy -11.0 ± 0.5 kcal/mol

O=[C:1]([SiH3:2])[C:3]1=CC1=[O:4]>>C1=[C:3]=C1[O:4][SiH3:2].[O+]#[C-:1]
broken C1-Si2, C1-C3; formed Si2-O4
barrier 40.7 ± 0.5 kcal/mol; reaction energy 6.1 ± 0.5 kcal/mol

O=C1C=C1C(=[O:1])[SiH3:2]>>O=C1C=C1C([OH:1])=[SiH2:2]
broken Si2-H3; formed O1-H3
barrier 56.8 ± 0.5 kcal/mol; reaction energy 15.2 ± 0.5 kcal/mol


C[N:1]1[CH2:2][O:3]/[C:4]1=N/C=S>>C[N:1]=[CH2:2].S=CN=[C:4]=[O:3]
broken N1-C4, C2-O3
barrier 32.9 ± 0.6 kcal/mol; reaction energy -1.9 ± 0.6 kcal/mol


NCC[C:2](Cl)=[O:3].OCCCO[OH:1]>>NCC[C:2](Cl)([O:1]OCCCO)[OH:3]
broken O1-H4; formed O1-C2, H4-O3
barrier 39.9 ± 0.8 kcal/mol; reaction energy -5.9 ± 0.8 kcal/mol


[O-]C(C[CH2:2]CO)=[NH:1]>>O=C(C[CH-:2]CO)[NH2:1]
broken C2-H3; formed N1-H3
barrier 40.8 ± 0.5 kcal/mol; reaction energy 38.8 ± 0.5 kcal/mol

[O-]C(CC[CH2:2][OH:3])=[NH:1]>>O=C1CC[CH2:2][NH:1]1.[OH-:3]
broken C2-O3; formed N1-C2
barrier 47.1 ± 0.5 kcal/mol; reaction energy 18.9 ± 0.5 kcal/mol

N=C([O-])C[CH2:1][CH2:2][OH:3]>>N=C([O-])C[CH:1]=[CH2:2].[OH2:3]
broken C1-H4, C2-O3; formed O3-H4
barrier 48.7 ± 0.5 kcal/mol; reaction energy 5.9 ± 0.5 kcal/mol

[O-]C([CH2:1]CCO)=[NH:2]>>[O-]/C(=[CH:1]\CCO)[NH2:2]
broken C1-H3; formed N2-H3
barrier 56.9 ± 0.5 kcal/mol; reaction energy 14.5 ± 0.5 kcal/mol


C[CH:1]=C=[N:2][C:3](C)(F)/N=[C:4](\C)S>>C[C@H:1](C#[N:2])[C@:4](C)(S)/N=[C:3](\C)F
broken N2-C3; formed C1-C4
barrier 26.7 ± 0.8 kcal/mol; reaction energy -23.0 ± 0.8 kcal/mol

CC=C=NC(C)(F)/[N:1]=C(\C)[SH:2]>>CC=C=NC(C)(F)[NH:1]C(C)=[S:2]
broken S2-H3; formed N1-H3
barrier 27.7 ± 0.8 kcal/mol; reaction energy -8.3 ± 0.8 kcal/mol

CC=C=[N:1][C:2](C)(F)/N=C(/S)[CH3:3]>>C/[C:2](F)=N\C(S)=[CH2:3].CC=C=[NH:1]
broken N1-C2, C3-H4; formed N1-H4
barrier 49.9 ± 0.8 kcal/mol; reaction energy 23.2 ± 0.8 kcal/mol

CC=C=N[C:1](/N=C(\C)S)([CH3:2])[F:3]>>CC=C=N[C:1](/N=C(\C)S)=[CH2:2].[FH:3]
broken C1-F3, C2-H4; formed F3-H4
barrier 54.8 ± 0.8 kcal/mol; reaction energy 18.1 ± 0.8 kcal/mol